Partners for NCc1ccccn1: lowest calculated barriers found (electronic energies, gas phase; relative to separate molecules; ±0.8 kcal/mol)

| partner | products | barrier (kcal/mol) | reaction energy (kcal/mol) |
|---|---|---|---|
| methanol | COC1C=CC=C(CN)N1 | 45 | 8 |
| formonitrile oxide | O/N=C\NCc1ccccn1 | 15 | -35 |
| methyl vinyl ether | CO[C@@H]1C[C@@H]2C=C[C@H]1N=C2CN | 33 | -4 |
| pyrrole | NCC1=N[C@@H]2C=C[C@H]1[C@H]1NC=C[C@H]12 | 40 | 15 |
| furan | NCC1=N[C@@H]2C=C[C@H]1[C@@H]1C=CO[C@@H]12 | 35 | 7 |
| diazomethane | NCC1=C[C@@H]2CN=N[C@@H]2C=N1 | 25 | -4 |
| nitrone | CN1C[C@@H]2C=CC=N[C@]2(CN)O1 | 24 | -3 |
| ozone | NCC1=C[C@@H]2OOO[C@@H]2C=N1 | 14 | -22 |
| borane | BC1C=NC(CN)=CC1 | 12 | 0 |
| 1-methoxybutadiene | CO/C=C/[C@@H]1C[C@H]2C=C[C@@H]1N=C2CN | 32 | -4 |